Ring opening: 6 computed examples (gas phase, electronic energies)

(reaction energy, barrier; kcal/mol)
CC(=O)[C@@H]1C(=O)[C@@]1(N)O | CC(=O)/C=C(\[O-])C(=[NH2+])O | -16.7 ± 0.7 | 9.8 ± 0.6
OC1=CN(C2CN=C2F)O1 | O=C(O)/C=N/C1CN=C1F | -72.7 ± 0.7 | 13.5 ± 0.7
OC1=CN(C2CN=C2F)O1 | O=C(O)/C=N\C1CN=C1F | -71.4 ± 0.7 | 15.0 ± 2.1
C[C@@H]1N[C@@H](F)S1 | C/C=[NH+]/C(F)[S-] | 19.2 ± 0.4 | 29.8 ± 0.4
O=C1C[C@@](Cl)(Br)S[C@@]12C=C2F | O=C1CC(Cl)(Br)S/C1=C/[C]F | 19.2 ± 2.1 | 33.4 ± 2.1
CP1COC=C1Br | C=P(C)=C(Br)C=O | 23.3 ± 0.5 | 39.8 ± 0.5